Calculated reactions and barriers (electronic energies, gas phase; products apart; closed-shell steps only)

reactant: COC(=O)[CH2:1]/C(CF)=[N:2]/C
product: COC(=O)/[CH:1]=C(/CF)[NH:2]C
bonds: broken C1–H3; formed N2–H3
barrier: 53.6 ± 0.7 kcal/mol
reaction energy: -6.8 ± 0.7 kcal/mol

reactant: CO[C:2](C/C(=[N:1]/C)[CH2:4]F)=[O:3]
product: CO[C:2]1([OH:3])C/C(=[CH:4]\F)[N:1]1C
bonds: broken C4–H5; formed N1–C2, O3–H5
barrier: 66.3 ± 0.7 kcal/mol
reaction energy: 30.4 ± 0.7 kcal/mol

reactant: COC(=O)C/C(=N/[CH3:1])[CH2:2][F:3]
product: COC(=O)CC(N=[CH2:1])=[CH2:2].[FH:3]
bonds: broken C1–H4, C2–F3; formed F3–H4
barrier: 72.6 ± 0.7 kcal/mol
reaction energy: 11.8 ± 0.7 kcal/mol

reactant: C/N=C(\CF)[CH2:1]C(OC)=[O:2]
product: C/N=C(CF)/[CH:1]=C(/OC)[OH:2]
bonds: broken C1–H3; formed O2–H3
barrier: 75.2 ± 0.7 kcal/mol
reaction energy: 24.3 ± 0.7 kcal/mol

reactant: CC(C)(C)/C(=N/[CH3:2])[CH3:1]
product: CC(C)(C)C(N=[CH2:2])=[CH2:1].[H:3][H:4]
bonds: broken C1–H3, C2–H4; formed H3–H4
barrier: 67.7 ± 0.6 kcal/mol
reaction energy: 36.9 ± 0.6 kcal/mol

reactant: C/N=C(\C)[C:1](C)([CH3:2])[CH3:3]
product: C/N=C(\C)[C:1](C)=[CH2:2].[CH4:3]
bonds: broken C1–C3, C2–H4; formed C3–H4
barrier: 82.0 ± 2.1 kcal/mol
reaction energy: 18.2 ± 0.6 kcal/mol

reactant: CC(C)(C)/[C:1](C)=N/[CH3:2]
product: CC(C)(C)[CH:1](C)N=[CH2:2]
bonds: broken C2–H3; formed C1–H3
barrier: 86.6 ± 0.6 kcal/mol
reaction energy: 2.9 ± 0.6 kcal/mol

reactant: C/N=[C:2](\[CH3:1])[C:3](C)(C)C
product: CN=[C:2]=[CH2:1].C[CH:3](C)C
bonds: broken C1–H4, C2–C3; formed C3–H4
barrier: 101.7 ± 0.6 kcal/mol
reaction energy: 31.6 ± 0.6 kcal/mol

reactant: C(/C(Cc1cccs1)=N\[CH3:1])=[O:2]
product: C(=C(\Cc1cccs1)N=[CH2:1])/[OH:2]
bonds: broken C1–H3; formed O2–H3
barrier: 35.8 ± 0.8 kcal/mol
reaction energy: -0.7 ± 0.8 kcal/mol

reactant: C/N=C(\Cc1ccccc1)C[NH:1][C:2](=O)[CH3:3]
product: C/N=C(\Cc1ccccc1)C[N:1]=[C:2]=O.[CH4:3]
bonds: broken N1–H4, C2–C3; formed C3–H4
barrier: 91.1 ± 1.1 kcal/mol
reaction energy: 17.3 ± 1.1 kcal/mol

reactant: C/N=C(/C[Si](C)(C)C)[c:1]1[cH:2]cc[o:3]1
product: C/N=C(/C[Si](C)(C)C)[CH:1]=[C:2]=CC=[O:3]
bonds: broken C1–O3, C2–H4; formed C1–H4
barrier: 87.9 ± 0.9 kcal/mol
reaction energy: 28.6 ± 0.9 kcal/mol

reactant: C[Si](C)(C)C/C(=N/[CH3:1])[c:2]1ccc[o:3]1
product: C[Si](C)(C)CC(N=[CH2:1])=[C:2]=C/C=C\[OH:3]
bonds: broken C1–H4, C2–O3; formed O3–H4
barrier: 89.7 ± 2.2 kcal/mol
reaction energy: 38.4 ± 0.9 kcal/mol

reactant: CS(=O)C/C(=N/[CH3:1])C(N)=[O:2]
product: CS(=O)C/C(N=[CH2:1])=C(\N)[OH:2]
bonds: broken C1–H3; formed O2–H3
barrier: 40.7 ± 0.7 kcal/mol
reaction energy: 12.1 ± 0.7 kcal/mol

reactant: C/N=C(/CS(C)=O)C([NH2:1])=[O:2]
product: C/N=C(/CS(C)=O)C(=[NH:1])[OH:2]
bonds: broken N1–H3; formed O2–H3
barrier: 45.3 ± 0.7 kcal/mol
reaction energy: 14.5 ± 0.7 kcal/mol

reactant: C/N=C(/CS([CH3:1])=[O:2])[C:3](N)=[O:4]
product: C/N=C1/C[S+]([CH2-:1])[O:2][C:3]1(N)[OH:4]
bonds: broken C1–H5; formed O2–C3, O4–H5
barrier: 53.5 ± 0.7 kcal/mol
reaction energy: 38.2 ± 0.7 kcal/mol

reactant: C/N=C(\C(N)=O)[CH2:1]S(C)=[O:2]
product: C[N-]/C(C(N)=O)=[CH:1]\[S+](C)[OH:2]
bonds: broken C1–H3; formed O2–H3
barrier: 55.6 ± 0.7 kcal/mol
reaction energy: 20.9 ± 0.7 kcal/mol

reactant: C/N=C(/CS([CH3:1])=[O:2])C(N)=O
product: C/N=C(/C[S+]([CH2-:1])[OH:2])C(N)=O
bonds: broken C1–H3; formed O2–H3
barrier: 58.3 ± 0.7 kcal/mol
reaction energy: 32.1 ± 0.7 kcal/mol